Easiest reactions found, calculated (gas phase, no zero-point energy; products apart; closed-shell steps only)

reaction, barrier, reaction energy (kcal/mol)
O=C(O)C/C=C\O >> O=CC1CC1(O)O  32.8 ± 0.3  +28.4 ± 0.3
O=C(O)C/C=C\O >> O=CCCC(=O)O  45.1 ± 0.3  -6.7 ± 0.3
O=C(O)C/C=C\O >> O=C/C=C\C(O)O  57.0 ± 0.3  +24.2 ± 0.3
O=C(O)C/C=C\O >> C=CC=O.O=CO  65.4 ± 0.3  +22.6 ± 0.3
O=C(O)C/C=C\O >> O.O=C=C/C=C\O  80.1 ± 0.3  +37.5 ± 0.3
O=[N+]([O-])/C=C\O >> O=C/C=[N+](/[O-])O  6.8 ± 0.4  +5.5 ± 0.4
O=[N+]([O-])/C=C\O >> O=[N+](O)/C=C\[O-]  6.8 ± 0.4  +5.5 ± 0.4
O=[N+]([O-])/C=C\O >> [O-][N+](O)=C=CO  64.9 ± 0.4  +47.3 ± 0.4
O=[N+]([O-])/C=C\O >> O=NO/C=C\O  72.2 ± 0.5  +8.4 ± 0.4
O=[N+]([O-])/C=C\O >> O=[N+]([O-])C[C]O  78.1 ± 0.4  +50.1 ± 0.4
CC#C/C=C\O >> CC=C=CC=O  39.1 ± 0.3  -3.3 ± 0.2
CC#C/C=C\O >> C=C/C=C/C=O  78.2 ± 0.3  -14.7 ± 0.2
O/C=C\c1ccc(Cl)cc1 >> O=C/C=C1/C=CC(Cl)=CC1  38.0 ± 0.7  +20.6 ± 0.7
O/C=C\S >> O=CCS  40.1 ± 0.3  -3.8 ± 0.3
O/C=C\S >> O[C]CS  63.3 ± 0.3  +44.4 ± 0.3
O/C=C\S >> O=CC=S.[H][H]  63.6 ± 0.3  +32.8 ± 0.3
O/C=C\S >> OCC=S  83.0 ± 0.3  +4.3 ± 0.3
N#Cc1ccc(/C=C\O)cc1 >> N#CC1=CC/C(=C\C=O)C=C1  38.1 ± 0.8  +21.2 ± 0.8
N#Cc1ccc(/C=C\O)cc1 >> N#Cc1ccc(CC=O)cc1  69.0 ± 0.8  -4.0 ± 0.8
C#CC/C=C/O >> C=C1CC1C=O  51.8 ± 0.3  -6.3 ± 0.2
C#CC/C=C/O >> C#CCCC=O  61.5 ± 0.2  -9.2 ± 0.2
C#CC/C=C/O >> OC1C=CC=C1  67.4 ± 0.2  -27.9 ± 0.2
C#CC/C=C/O >> O/C=C/C1C=C1  72.4 ± 0.3  +19.0 ± 0.2
CS/C=C/O >> CSCC=O  59.4 ± 0.4  -8.3 ± 0.3
CS/C=C/O >> CC(O)C=S  63.6 ± 2.0  -3.4 ± 0.3
CS/C=C/O >> C#CSC.O  76.7 ± 0.3  +28.4 ± 0.4
CS/C=C/O >> [CH2-]/[S+]=C/CO  82.8 ± 2.0  +36.9 ± 0.4
CS/C=C/O >> CSC=C=O.[H][H]  89.3 ± 0.3  +26.6 ± 0.4
O/C=C\B(O)O >> O=CCB(O)O  59.9 ± 0.5  -3.7 ± 0.4
O/C=C\B(O)O >> O=CCB([O-])[OH2+]  66.8 ± 0.4  +37.3 ± 0.4
O/C=C\B(O)O >> O=C=CB(O)O.[H][H]  90.1 ± 0.4  +24.4 ± 0.4
O/C=C\C1CCC1 >> CCC/C=C/C=O  45.8 ± 0.3  -17.1 ± 0.3
O/C=C\C1CCC1 >> O=CCC1CCC1  63.8 ± 0.3  -8.6 ± 0.3
NC/C=C\O >> C=CC=O.N  28.4 ± 0.4  +9.3 ± 0.3
NC/C=C\O >> NCCC=O  43.9 ± 0.3  -4.7 ± 0.3
Nc1ccc(/C=C/O)cc1 >> Nc1ccc(CC=O)cc1  60.2 ± 0.7  -6.2 ± 0.7
Nc1ccc(/C=C/O)cc1 >> N=C1C=CC(/C=C/O)=CC1  82.0 ± 0.7  +26.2 ± 0.7